Calculated start, saddle point and product (electronic energies, gas phase; from a machine-learned potential, ±0.6 kcal/mol)

CP(C)C(O)/C=C/C(=O)Br → CP(C)[C@@H](O)[C@H](Br)C=C=O ([1,3] shift of a group)

20
reactant, positions in Å
C 0.18 0.10 0.85
O 1.55 -0.27 1.01
C 0.07 1.32 -0.00
C -0.82 2.30 0.21
C -0.99 3.48 -0.64
O -1.82 4.32 -0.50
P -0.78 -1.29 0.04
C -0.12 -2.69 1.03
C 0.22 -1.49 -1.48
Br 0.29 3.67 -2.13
H -0.30 0.27 1.82
H 2.00 0.46 1.44
H 0.74 1.38 -0.85
H -1.51 2.27 1.04
H -0.49 -3.61 0.59
H -0.50 -2.62 2.05
H 0.96 -2.70 1.05
H 0.02 -0.68 -2.17
H 1.29 -1.53 -1.27
H -0.08 -2.42 -1.97

20
transition state, 33.7 kcal/mol above the reactant
C 0.35 0.28 0.58
O 1.71 -0.06 0.48
C -0.01 1.35 -0.37
C -1.24 1.96 -0.39
C -1.34 3.22 -0.95
O -1.77 4.19 -1.37
P -0.76 -1.21 0.30
C 0.05 -2.34 1.49
C -0.05 -1.83 -1.27
Br 1.22 3.77 -0.06
H 0.10 0.61 1.59
H 2.22 0.75 0.60
H 0.71 1.57 -1.14
H -2.09 1.63 0.18
H -0.40 -3.33 1.38
H -0.14 -2.00 2.51
H 1.12 -2.40 1.32
H -0.34 -1.17 -2.09
H 1.03 -1.90 -1.22
H -0.48 -2.81 -1.47

20
product, 8.3 kcal/mol relative to the reactant
C 0.43 0.38 0.73
O 1.77 -0.05 0.66
C 0.19 1.60 -0.14
C -1.20 2.09 -0.08
C -1.79 2.61 -1.14
O -2.30 3.05 -2.08
P -0.73 -1.01 0.24
C 0.01 -2.34 1.26
C 0.00 -1.44 -1.39
Br 1.46 3.03 0.49
H 0.15 0.64 1.76
H 2.33 0.70 0.90
H 0.53 1.42 -1.15
H -1.77 2.06 0.84
H -0.49 -3.27 1.01
H -0.17 -2.13 2.31
H 1.08 -2.44 1.09
H -0.29 -0.71 -2.15
H 1.09 -1.50 -1.34
H -0.40 -2.40 -1.70

Changing bonds at start, saddle and product (Å; atoms numbered as listed): C5–Br10 1.97, 2.76, 3.66; C3–Br10 3.17, 2.72, 2.01


O=C(O)C(=O)/C=C/C(O)CCO → C=CO.O=C(O)C(=O)C/C=C/O

22
reactant, positions in Å
C 0.98 1.03 -1.03
O 1.02 2.01 -2.06
C -0.43 0.71 -0.66
C -0.90 -0.52 -0.46
C -2.30 -0.72 -0.06
O -3.13 0.15 0.05
C 1.79 1.48 0.18
C 1.95 0.41 1.23
O 2.56 -0.71 0.60
C -2.68 -2.17 0.28
O -1.86 -3.04 0.45
O -4.00 -2.34 0.39
H 1.46 0.15 -1.46
H 0.70 2.84 -1.71
H -1.11 1.55 -0.52
H -0.27 -1.40 -0.57
H 2.77 1.79 -0.18
H 1.31 2.36 0.64
H 2.57 0.78 2.05
H 0.98 0.13 1.65
H 2.64 -1.42 1.24
H -4.13 -3.27 0.62

22
transition state, 55.2 kcal/mol above the reactant
C 0.68 1.22 -1.69
O 1.02 2.40 -2.26
C -0.52 0.96 -1.09
C -0.71 -0.29 -0.46
C -1.92 -0.53 0.34
O -2.78 0.28 0.59
C 1.91 1.17 0.23
C 1.49 0.08 1.01
O 2.16 -1.13 0.78
C -1.95 -1.92 0.99
O -0.95 -2.56 1.20
O -3.18 -2.31 1.31
H 1.30 0.41 -2.05
H 0.39 3.07 -1.99
H -1.20 1.77 -0.85
H -0.22 -1.17 -0.85
H 2.75 1.06 -0.44
H 1.67 2.16 0.56
H 1.24 0.28 2.05
H 0.28 -0.13 0.56
H 1.57 -1.84 1.03
H -3.10 -3.18 1.73

22
product, 13.9 kcal/mol relative to the reactant
C -0.18 1.28 -2.61
O -0.28 2.20 -3.61
C -0.83 1.30 -1.45
C -0.63 0.24 -0.42
C -1.93 -0.38 0.02
O -3.03 0.00 -0.28
C 3.16 0.48 1.72
C 2.16 -0.40 1.76
O 2.02 -1.38 0.84
C -1.79 -1.60 0.96
O -0.72 -2.05 1.32
O -2.96 -2.11 1.32
H 0.53 0.50 -2.86
H -0.92 2.87 -3.35
H -1.54 2.10 -1.23
H 0.04 -0.54 -0.78
H 3.91 0.45 0.94
H 3.23 1.23 2.49
H 1.41 -0.37 2.54
H -0.15 0.63 0.48
H 1.16 -1.80 0.99
H -2.77 -2.86 1.89

Changing bonds at start, saddle and product (Å; atoms numbered as listed): C1–C7 1.53, 2.28, 5.52; C8–H20 1.09, 1.31, 2.83; C4–H20 2.89, 1.43, 1.10